Easiest reactions found, calculated (gas phase, no zero-point energy; products in contact)

Start: CP(C)C(Cl)C[O-]
* CP(C)C1CO1.[Cl-], barrier 4.9 ± 0.5 kcal/mol, ΔE -14.6 ± 0.5 kcal/mol  (loss of chloride)
* [CH2-]P(C)C(Cl)CO, barrier 10.9 ± 0.5 kcal/mol, ΔE 7.7 ± 0.5 kcal/mol  ([1,5] hydrogen shift)
* CP(C)OC[CH-]Cl, barrier 17.1 ± 0.5 kcal/mol, ΔE 12.0 ± 0.5 kcal/mol  ([1,3] shift of a group)
* CP(C)[C-](Cl)CO, barrier 31.6 ± 0.5 kcal/mol, ΔE 7.1 ± 0.5 kcal/mol  ([1,3] hydrogen shift)
* COC/C=P\C.[Cl-], barrier 67.0 ± 0.5 kcal/mol, ΔE -10.6 ± 0.5 kcal/mol  (loss of chloride)

Start: CN(C)C(Cl)C[O-]
* CN(C)[C]CO.[Cl-], barrier 38.1 ± 0.5 kcal/mol, ΔE -7.5 ± 0.5 kcal/mol  (loss of chloride)
* C/N=C\COC.[Cl-], barrier 63.2 ± 0.5 kcal/mol, ΔE -25.4 ± 0.5 kcal/mol  (loss of chloride)
* CN(C)/C=C\O.[Cl-], barrier 64.3 ± 0.5 kcal/mol, ΔE -35.0 ± 0.5 kcal/mol  (loss of chloride)
* C/N=C/COC.[Cl-], barrier 67.3 ± 0.5 kcal/mol, ΔE -27.0 ± 0.5 kcal/mol  (loss of chloride)

Start: NCC(Cl)C[O-]
* NCC1CO1.[Cl-], barrier 5.3 ± 0.4 kcal/mol, ΔE -18.9 ± 0.4 kcal/mol  (loss of chloride)
* NCCC=O.[Cl-], barrier 22.3 ± 0.4 kcal/mol, ΔE -43.3 ± 0.4 kcal/mol  (loss of chloride)
* N/C=C/CO.[Cl-], barrier 22.4 ± 0.5 kcal/mol, ΔE -37.7 ± 0.4 kcal/mol  (loss of chloride)
* NC[C-](Cl)CO, barrier 35.1 ± 0.5 kcal/mol, ΔE 17.9 ± 0.4 kcal/mol  ([1,3] hydrogen shift)

Start: N#CC(Cl)C[O-]
* N#CC1CO1.[Cl-], barrier 4.6 ± 0.4 kcal/mol, ΔE -14.8 ± 0.4 kcal/mol  (loss of chloride)
* N#C[C-](Cl)CO, barrier 25.6 ± 0.5 kcal/mol, ΔE -1.5 ± 0.4 kcal/mol  ([1,3] hydrogen shift)
* C=CCl.N#C[O-], barrier 34.5 ± 0.4 kcal/mol, ΔE -18.2 ± 0.4 kcal/mol
* N#C[CH-]COCl, barrier 44.9 ± 2.1 kcal/mol, ΔE 37.7 ± 0.4 kcal/mol  ([1,3] shift of a group)
* N#C/C=C/O.[Cl-], barrier 59.3 ± 0.4 kcal/mol, ΔE -28.0 ± 0.4 kcal/mol  (loss of chloride)

Start: [O-]CC(Cl)Cl
* ClC1CO1.[Cl-], barrier 8.5 ± 0.3 kcal/mol, ΔE -18.3 ± 0.3 kcal/mol  (loss of chloride)
* OC[C-](Cl)Cl, barrier 29.4 ± 0.4 kcal/mol, ΔE 9.2 ± 0.3 kcal/mol  ([1,3] hydrogen shift)

Start: [O-]C[C@H](Cl)[C@H]1CO1
* OC/C=C1\CO1.[Cl-], barrier 20.5 ± 0.5 kcal/mol, ΔE -29.1 ± 0.5 kcal/mol  (loss of chloride)
* C=C([O-])C(Cl)CO, barrier 49.4 ± 2.1 kcal/mol, ΔE -43.2 ± 0.5 kcal/mol
* C1=COCOC1.[Cl-], barrier 50.7 ± 0.6 kcal/mol, ΔE -47.7 ± 0.5 kcal/mol  (loss of chloride)

Start: [O-]CC(Cl)C1CCC1
* OCC(Cl)[C-]1CCC1, barrier 28.7 ± 0.6 kcal/mol, ΔE 22.6 ± 0.6 kcal/mol  ([1,4] hydrogen shift)
* OC[C-](Cl)C1CCC1, barrier 35.5 ± 0.6 kcal/mol, ΔE 18.7 ± 0.6 kcal/mol  ([1,3] hydrogen shift)
* [CH2-]C[C@H]1COC[C@@H]1Cl, barrier 45.9 ± 0.6 kcal/mol, ΔE 25.1 ± 0.6 kcal/mol  ([1,6] shift of a group)
* C=O.[CH2-]CC/C=C/Cl, barrier 57.1 ± 0.6 kcal/mol, ΔE 54.6 ± 0.6 kcal/mol  (loss of formaldehyde)
* C1=CCOCCC1.[Cl-], barrier 58.8 ± 0.6 kcal/mol, ΔE -32.3 ± 0.6 kcal/mol  (loss of chloride)

Start: [O-]CC(Cl)c1ccccc1
* OCC(Cl)c1[c-]cccc1, barrier 15.9 ± 0.7 kcal/mol, ΔE 13.6 ± 0.7 kcal/mol  ([1,5] hydrogen shift)
* OC[C-](Cl)c1ccccc1, barrier 29.6 ± 0.7 kcal/mol, ΔE 3.9 ± 0.7 kcal/mol  ([1,3] hydrogen shift)
* C=CCl.[O-]c1ccccc1, barrier 44.2 ± 0.7 kcal/mol, ΔE -1.5 ± 0.7 kcal/mol
* Cl[CH-]COc1ccccc1, barrier 44.3 ± 0.7 kcal/mol, ΔE 29.3 ± 0.7 kcal/mol  ([1,3] shift of a group)
* O[CH-]C(Cl)c1ccccc1, barrier 61.2 ± 0.7 kcal/mol, ΔE 33.9 ± 0.7 kcal/mol  ([1,2] hydrogen shift)
* C1=CC2C=CC1=CCO2.[Cl-], barrier 63.9 ± 0.7 kcal/mol, ΔE 51.1 ± 0.7 kcal/mol  (loss of chloride)
* OCC(Cl)c1c[c-]ccc1, barrier 71.4 ± 0.7 kcal/mol, ΔE 26.4 ± 0.7 kcal/mol  (hydrogen shift)

Start: CC(Cl)C[O-]
* CC1CO1.[Cl-], barrier 5.9 ± 0.4 kcal/mol, ΔE -16.4 ± 0.3 kcal/mol  (loss of chloride)
* C=CCO.[Cl-], barrier 19.5 ± 0.4 kcal/mol, ΔE -21.5 ± 0.3 kcal/mol  (loss of chloride)
* C[C-](Cl)CO, barrier 36.9 ± 0.4 kcal/mol, ΔE 20.5 ± 0.3 kcal/mol  ([1,3] hydrogen shift)
* CC(Cl)[CH-]O, barrier 60.0 ± 0.4 kcal/mol, ΔE 36.8 ± 0.4 kcal/mol  ([1,2] hydrogen shift)

Start: O=C(O)CC(Cl)C[O-]
* O=C(O)/C=C/CO.[Cl-], barrier 5.2 ± 0.6 kcal/mol, ΔE -22.5 ± 0.6 kcal/mol  (loss of chloride)
* O=C(O)CC1CO1.[Cl-], barrier 7.6 ± 0.6 kcal/mol, ΔE -10.2 ± 0.6 kcal/mol  (loss of chloride)
* O=C(O)C[C-](Cl)CO, barrier 37.4 ± 0.6 kcal/mol, ΔE 20.1 ± 0.6 kcal/mol  ([1,3] hydrogen shift)

Start: Nc1ccc(C(Cl)C[O-])cc1
* Nc1c[c-]c(C(Cl)CO)cc1, barrier 13.5 ± 0.8 kcal/mol, ΔE 13.0 ± 0.8 kcal/mol  ([1,5] hydrogen shift)
* NC1=CC2OCC=C2C=C1.[Cl-], barrier 19.4 ± 0.8 kcal/mol, ΔE -6.1 ± 0.8 kcal/mol  (loss of chloride)
* Nc1ccc(CC=O)cc1.[Cl-], barrier 20.2 ± 0.8 kcal/mol, ΔE -44.5 ± 0.8 kcal/mol  (loss of chloride)
* Nc1ccc([C-](Cl)CO)cc1, barrier 30.9 ± 0.8 kcal/mol, ΔE 8.1 ± 0.8 kcal/mol  ([1,3] hydrogen shift)
* C=CCl.Nc1ccc([O-])cc1, barrier 48.3 ± 0.8 kcal/mol, ΔE 2.5 ± 0.8 kcal/mol

Start: [O-]CC(Cl)CO
* OCC1CO1.[Cl-], barrier 11.4 ± 0.4 kcal/mol, ΔE -2.1 ± 0.4 kcal/mol  (loss of chloride)
* O=CCCO.[Cl-], barrier 36.9 ± 0.4 kcal/mol, ΔE -31.8 ± 0.4 kcal/mol  (loss of chloride)
* OC[C-](Cl)CO, barrier 42.9 ± 0.4 kcal/mol, ΔE 26.0 ± 0.4 kcal/mol  ([1,3] hydrogen shift)
* O[CH-]C(Cl)CO, barrier 62.5 ± 0.4 kcal/mol, ΔE 42.1 ± 0.4 kcal/mol  ([1,2] hydrogen shift)